Easiest reactions found, calculated (gas phase, electronic energies; products apart)

C[C@H]1CN=N[C@H]1CC=S
* C[C@H]1C=NN2[C@@H](S)C[C@@H]12, activation energy 42 ± 1 kcal/mol; reaction energy +6 ± 1 kcal/mol
* C[C@H]1C[C@H]1CC=S.N#N, activation energy 43 ± 1 kcal/mol; reaction energy -27 ± 1 kcal/mol  (loss of nitrogen)
* C=CSN1CC(C)C=N1, activation energy 45 ± 1 kcal/mol; reaction energy +9 ± 1 kcal/mol  ([3,3] sigmatropic shift)
* C[C@H]1C=NN2SCC[C@@H]12, activation energy 47 ± 1 kcal/mol; reaction energy -9 ± 1 kcal/mol
* C[C@H]1CNN2C(=S)C[C@@H]12, activation energy 58 ± 2 kcal/mol; reaction energy +2 ± 1 kcal/mol
* C[C@H]1CNN2SC=C[C@@H]12, activation energy 58 ± 2 kcal/mol; reaction energy +3 ± 1 kcal/mol
* C[C@H]1CN=N[C@H]1/C=C\S, activation energy 62 ± 1 kcal/mol; reaction energy +1 ± 1 kcal/mol  ([1,3] hydrogen shift)